[1,3] shift of a group, calculated (electronic energies, gas phase; closed-shell steps only)

barrier, reaction energy in kcal/mol
C/C(=C1/NO1)C(C)(N)O>>C[C@](N)(O)[C@@]1(C)NC1=O  13.2 ± 2.1  -46.8 ± 0.6
N#CC=C=C=NSS>>N#C/C=C(/C#N)SS  25.2 ± 0.6  -44.0 ± 0.6
C=NNC=C=O>>C=NC(=O)C=N  39.6 ± 0.5  -33.0 ± 0.4
CN=C=C(C)COC>>C=C(C)/C(=N/C)OC  55.2 ± 0.6  -15.6 ± 0.6
COC(Br)=C=C1CCCC1>>CC(C(=O)Br)=C1CCCC1  60.7 ± 0.7  -47.1 ± 0.7
CCCO/C(Cl)=C(\C)CC>>CCCC(C)(CC)C(=O)Cl  69.6 ± 0.7  -27.2 ± 0.7